Lowest calculated barriers found (gas phase, no zero-point energy; relative to separate molecules; from a machine-learned potential, ±0.02 eV)

Reactions of N=CC(=[NH2+])C[BH2-]Br
* N=CC(N)CBBr, reaction energy -0.36 eV   activation energy 0.48 eV  ([1,3] hydrogen shift)
* N=C(C=[NH2+])C[BH2-]Br, reaction energy 0.57 eV   activation energy 1.63 eV
Reactions of COC(P)OC.CSC=C1CC1
* COC(OC)PC1(CSC)CC1, reaction energy -1.59 eV   activation energy 1.94 eV  (addition)